Lowest calculated barriers found (gas phase, no zero-point energy; reactants and products apart; closed-shell steps only; machine-learned potential)

OB(O)[SiH2]Cl.P

| product | barrier (kcal/mol) | reaction energy (kcal/mol) | kind |
|---|---|---|---|
| O.OB(P)[SiH2]Cl | 49.7 ± 0.4 | 25.4 ± 0.4 |  |
| OBO.P[SiH2]Cl | 56.2 ± 0.4 | -11.0 ± 0.4 |  |
| OB(O)[SiH](P)Cl.[H][H] | 63.7 ± 0.4 | -2.2 ± 0.4 |  |
| OB(OP)[SiH2]Cl.[H][H] | 73.0 ± 0.4 | 7.3 ± 0.4 |  |

---

CCCC(N)(F)C[SiH2]C

| product | barrier (kcal/mol) | reaction energy (kcal/mol) | kind |
|---|---|---|---|
| CCCC(=N)C[SiH2]C.F | 34.9 ± 0.7 | 14.9 ± 0.6 | loss of hydrogen fluoride |
| CCC/C(N)=C/[SiH2]C.F | 39.8 ± 0.6 | 16.0 ± 0.6 | loss of hydrogen fluoride |
| CC/C=C(/N)C[SiH2]C.F | 42.9 ± 0.7 | 18.7 ± 0.6 | loss of hydrogen fluoride |
| CCC/C(F)=C/[SiH2]C.N | 69.5 ± 0.6 | 21.6 ± 0.6 | loss of ammonia |
| CCCC(=N)F.C[SiH2]C | 100.2 ± 0.6 | 15.6 ± 0.6 |  |
| CCC.C[SiH2]CC(=N)F | 105.2 ± 0.6 | 17.1 ± 0.6 |  |

---

C#C[SiH2]Cl.O=CO

| product | barrier (kcal/mol) | reaction energy (kcal/mol) | kind |
|---|---|---|---|
| O=CO/C=C/[SiH2]Cl | 28.1 ± 0.5 | -23.3 ± 0.5 | addition |
| C=C(Cl)[SiH2]OC=O | 28.4 ± 0.5 | -21.6 ± 0.5 |  |
| C#C[SiH](Cl)OCO | 33.1 ± 0.5 | -30.9 ± 0.5 | addition |
| C=C(OC=O)[SiH2]Cl | 36.2 ± 0.5 | -23.8 ± 0.5 | addition |
| C=C[SiH](Cl)OC=O | 39.6 ± 0.5 | -59.8 ± 0.5 |  |
| C#CC(O)O[SiH2]Cl | 40.9 ± 0.5 | -14.4 ± 0.5 |  |
| C#C[SiH](Cl)OC=O.[H][H] | 47.2 ± 0.5 | -17.2 ± 0.5 |  |
| OC1OC=C1[SiH2]Cl | 51.8 ± 0.5 | 2.4 ± 0.5 | [2+2] cycloaddition |
| OC(O)C=C=[SiH]Cl | 52.5 ± 0.5 | 23.0 ± 0.5 | addition |
| OCOC=C=[SiH]Cl | 55.0 ± 0.5 | 29.2 ± 0.5 | addition |

---

S=CC(=S)C1=NC1

| product | barrier (kcal/mol) | reaction energy (kcal/mol) | kind |
|---|---|---|---|
| [S-]C1=CS[N+]2=C1C2 | 24.4 ± 2.1 | 17.2 ± 2.1 | ring closure (ring of 5) |
| S=C=C(S)C1=NC1 | 52.4 ± 2.1 | -1.3 ± 0.5 | [1,3] hydrogen shift |
| S=C/C(S)=C1C=N/1 | 58.9 ± 0.7 | 7.2 ± 0.5 | [1,5] hydrogen shift |
| N=C1C=[S+]/C1=C/[S-] | 62.5 ± 0.5 | 0.5 ± 2.1 |  |

---

C=CC(=C)OC.C[SiH2]Cl

| product | barrier (kcal/mol) | reaction energy (kcal/mol) | kind |
|---|---|---|---|
| C/C=C(\C[SiH](C)Cl)OC | 31.3 ± 0.6 | -32.5 ± 0.6 | addition |
| C=C[C@@H](C[Si@H](C)Cl)OC | 46.1 ± 0.6 | -26.6 ± 0.6 | addition |
| C/C=C(/C[SiH](C)Cl)OC | 49.7 ± 0.6 | -29.9 ± 0.6 | addition |
| CO/C(C)=C\C[SiH](C)Cl | 50.5 ± 0.6 | -30.9 ± 0.6 | addition |
| C/C=C(\CC[SiH2]Cl)OC | 60.2 ± 2.1 | -19.3 ± 0.6 | addition |
| C.C=CC(=C)O[SiH](C)Cl | 66.4 ± 0.6 | -46.6 ± 0.6 |  |
| C=C(CCC[SiH2]Cl)OC | 85.4 ± 0.7 | -19.6 ± 0.6 | addition |

---

CO[C@@H]1OCC(=N)[C@@H]1C

| product | barrier (kcal/mol) | reaction energy (kcal/mol) | kind |
|---|---|---|---|
| CO/C=C(/C)C(=N)CO | 77.5 ± 0.6 | 10.7 ± 0.6 |  |
| COC1OCC(N)=C1C | 83.8 ± 0.6 | 0.8 ± 0.6 | [1,3] hydrogen shift |
| C=C(N)C(C)C(=O)OC | 85.0 ± 0.7 | -16.6 ± 0.6 |  |
| C=CC(OC)OCC=N | 90.2 ± 2.1 | 27.6 ± 0.6 |  |
| COC(OC)C(C)C#N | 97.7 ± 0.6 | 3.6 ± 0.6 |  |
| CCC(OC)OCC#N | 99.0 ± 0.7 | 4.7 ± 0.6 |  |

---

C=COC.COc1ccc([SiH2]Cl)cc1

| product | barrier (kcal/mol) | reaction energy (kcal/mol) | kind |
|---|---|---|---|
| COC1=C[C@@H]2C([SiH2]Cl)=C[C@H]1C[C@@H]2OC | 40.0 ± 1.0 | 4.3 ± 1.0 | [4+2] cycloaddition |
| CO[C@@H]1C[C@]2([SiH2]Cl)C=C[C@@]1(OC)C=C2 | 42.9 ± 1.0 | 10.3 ± 1.0 | [4+2] cycloaddition |
| C=C(OC)C1C=C(OC)CC=C1[SiH2]Cl | 64.6 ± 1.0 | 5.9 ± 1.0 | addition |
| C=COC[C@]1(OC)C=C[C@@H]([SiH2]Cl)C=C1 | 74.7 ± 1.0 | 12.6 ± 1.0 | addition |

---

CO.CS(=O)[SiH2]Cl

| product | barrier (kcal/mol) | reaction energy (kcal/mol) | kind |
|---|---|---|---|
| CO[SiH2]S(C)=O.Cl | 11.6 ± 0.5 | -1.1 ± 0.5 |  |
| CO[SiH](Cl)S(C)=O.[H][H] | 25.9 ± 0.5 | -22.8 ± 0.5 |  |
| C=S.CO[SiH2]O.Cl | 40.5 ± 0.5 | -24.7 ± 0.5 | loss of hydrogen chloride |